Hydrogen shift: 6 computed examples (gas phase, no zero-point energy; closed-shell steps only; machine-learned potential)

reaction energy, barrier in kJ/mol
C=C(N)[SiH]1CCN1 → C=C(N)[SiH]1[CH-]C[NH2+]1: 205 ± 2, 326 ± 2
C=C1NC(C)(F)C(Br)=C1N → C=C1[N-][C@](C)(F)[C@@H](Br)C1=[NH2+]: 173 ± 9, 331 ± 3
C/C=N/C1C(O)=CN(N)N1C → C/C=N/[C-]1C(O)=C[NH+](N)N1C: 175 ± 3, 288 ± 3
CCC1([SiH3])C=CNC1 → CCC1([SiH3])[CH-][NH+]=CC1: 125 ± 2, 251 ± 2
CCN1COCC1=O → CC[NH+]1COC=C1[O-]: 180 ± 2, 375 ± 3
C[C@]12CN[C@](F)(C1)OC2 → C[C@@]12[CH-][C@@](F)([NH2+]C1)OC2: 267 ± 3, 315 ± 3